Calculated reactions (gas phase, electronic energies; reactants and products apart; closed-shell steps only; from a machine-learned potential, ±0.6 kcal/mol)

C=CO[C:1](C=C)([Br:2])[CH2:3]CCF>>C=CO/[C:1](C=C)=[CH:3]/CCF.[BrH:2]
broken C1–Br2, C3–H4; formed Br2–H4
energy change 16.7 kcal/mol, barrier 36.6 kcal/mol

FCCC[C:3](Br)(C=[CH2:4])[O:2]C=[CH2:1]>>FCCC/[C:3](Br)=C/[CH2:4][CH2:1]C=[O:2]
broken O2–C3; formed C1–C4
energy change -17.8 kcal/mol, barrier 36.8 kcal/mol

FCCC[C:3](Br)(C=[CH2:4])[O:2]C=[CH2:1]>>FCCC/[C:3](Br)=C\[CH2:4][CH2:1]C=[O:2]
broken O2–C3; formed C1–C4
energy change -17.0 kcal/mol, barrier 36.9 kcal/mol

C=C[C:3](Br)([O:2]C=[CH2:1])[CH2:4]CCF>>C([CH3:1])=[O:2].C=C/[C:3](Br)=[CH:4]/CCF
broken O2–C3, C4–H5; formed C1–H5
energy change 3.4 kcal/mol, barrier 47.2 kcal/mol

C=[CH:4][C:3](Br)(CCCF)[O:2]C=[CH2:1]>>C([CH3:1])=[O:2].C=[C:4]=[C:3](Br)CCCF
broken O2–C3, C4–H5; formed C1–H5
energy change 18.4 kcal/mol, barrier 58.8 kcal/mol

C=CO[C:1](Br)(C=[CH2:2])[CH2:3][CH2:4]CF>>C=CO/[C:1](Br)=C\[CH3:2].FC[CH:4]=[CH2:3]
broken C1–C3, C4–H5; formed C2–H5
energy change 26.7 kcal/mol, barrier 68.9 kcal/mol

C[S+:3](C)[CH2-:2].ClC=[N+]=[N-:1]>>C[S:3]C.Cl/C=N/[N:1]=[CH2:2]
broken C2–S3; formed N1–C2
energy change -59.4 kcal/mol, barrier 4.8 kcal/mol

C[S+:4](C)[CH2-:3].[N-]=[N+:2]=[CH:1]Cl>>C[S:4]C.Cl[CH:1]=[CH2:3].N#[N:2]
broken C1–N2, C3–S4; formed C1–C3
energy change -106.8 kcal/mol, barrier 12.1 kcal/mol

ClC=[N+]=[N-:1].[CH2-][S+:2](C)C>>C=[S:2](C)(C)=[N:1]/N=C/Cl
formed N1–S2
energy change 4.8 kcal/mol, barrier 23.5 kcal/mol

C[S+]([CH2-:3])[CH3:4].ClC=[N+:1]=[N-:2]>>C[S+]([CH2:3]/[N+:1](=C/Cl)[NH-:2])[CH2-:4]
broken C4–H5; formed N1–C3, N2–H5
energy change -6.3 kcal/mol, barrier 29.9 kcal/mol

C/N=C(/F)[CH:2]([CH2:1]C)[OH:3]>>C/N=C(F)\[CH:2]=[CH:1]/C.[OH2:3]
broken C1–H4, C2–O3; formed O3–H4
energy change 10.5 kcal/mol, barrier 75.7 kcal/mol

CC[CH:1](/C(F)=N\[CH3:3])[OH:2]>>CC/[CH:1]=C(\F)N=[CH2:3].[OH2:2]
broken C1–O2, C3–H4; formed O2–H4
energy change 14.2 kcal/mol, barrier 75.7 kcal/mol

C[CH2:1][CH:2](O)/C(F)=N\[CH3:3]>>C[CH3:1].O/[CH:2]=C(\F)N=[CH2:3]
broken C1–C2, C3–H4; formed C1–H4
energy change 23.8 kcal/mol, barrier 78.0 kcal/mol